[R]CC(=O)F with phosphaethene (addition): calculated barriers against R (electronic energies, gas phase; relative to separate molecules; lowest routes found; machine-learned potential, ±3 kJ/mol)

R = dimethylamino: C=P.CN(C)CC(=O)F → C=POC(F)CN(C)C

R,barrier / kJ/mol,reaction energy / kJ/mol
trifluoromethyl,191,-80
methoxycarbonyl,199,-81
cyclopropyl,195,-71
2-thienyl,190,-76
dimethylamino,197,-70
methylthio,191,-76
carboxymethyl,201,-64
H,196,-69
hydroxy,187,-74
methoxy,195,-73